[1,2] hydrogen shift, calculated barrier (electronic energies, gas phase; closed-shell steps only)

barrier in kJ/mol
- FC(=S)C(=S)C1=NCOC1 → FC(=S)/C([S-])=C1/COC=[NH+]1: 229 ± 3
- C=NCC1=C(C)CCC1(C)F → C=[NH+][CH-]C1=C(C)CCC1(C)F: 283 ± 3
- CC(=O)O/C=C(\[O-])CC=O → CC(=O)O/C=C(\[O-])C[C]O: 363 ± 2
- FC1(C2C=NO2)CC1 → FC1(C2[C]NO2)CC1: 322 ± 2
- CC1(C)CC1C1=CNO1 → CC1(C)C[C@@H]1[C@@H]1[C]NO1: 253 ± 3
- C/C=C1/N=CCN1C → C/C=C1/[N-]CC=[N+]1C: 227 ± 2
- C[C@@H]1C(=O)N(O)[C@H]1Cl → CC1C(=O)[NH+]([O-])C1Cl: 251 ± 2
- NC1CN=C(Cl)C1 → NC1C=[NH+][C-](Cl)C1: 327 ± 2
- C=C[C@@H]1C=NN[C@@]1(C)F → C=C[C@@H]1C=[NH+][N-][C@@]1(C)F: 283 ± 3
- C/C(=[NH+]/c1ccco1)O[B-](F)(F)F → CC(/N=C1\C=CC=[O+]1)O[B-](F)(F)F: 298 ± 4